Lowest calculated barriers found (gas phase, electronic energies; relative to separate molecules; products apart, ions in contact; machine-learned potential)

product, barrier, reaction energy (kJ/mol)

C=C(OCC)C(C)CO
C=C.CC(=O)C(C)CO	200 ± 2	22 ± 2  (loss of ethylene)
CCO[C@]1(C)OC[C@H]1C	239 ± 2	10 ± 2
C=C(C)C(=C)OCC.O	281 ± 2	33 ± 2  (loss of water)
CCO[C@H]1COC[C@@H]1C	371 ± 2	-13 ± 2
CCO[C@H]1COC[C@H]1C	373 ± 2	-12 ± 2
C=C(CC)OCC.C=O	380 ± 2	79 ± 2  (loss of formaldehyde)

---

C=[O+][O-].CS
CSCOO	-20 ± 1	-221 ± 2  (addition)
C[SH+]CO[O-]	6 ± 1	-5 ± 2  (addition)
C=O.C[SH]=O	43 ± 2	-290 ± 1  (substitution at oxygen)
OOCCS	94 ± 1	-218 ± 2  (addition)

---

C/C=C(\F)P1CO1
CC1COP=C1F	210 ± 9	-71 ± 2  ([1,3] shift of a group)
C/C=C(\F)PC=O	243 ± 9	1 ± 2
C=O.CC1P=C1F	248 ± 9	169 ± 2  (loss of formaldehyde)
C=C/C(F)=P/CO	295 ± 2	35 ± 2
C=C/C(F)=P/OC	339 ± 2	1 ± 2

---

CC(=O)O.CP(C)CN=[N+]=[N-]
CP(C)CN1N=NOC1(C)O	135 ± 3	60 ± 3  ([3+2] cycloaddition)
CP(C)CN1N=NC(C)(O)O1	190 ± 3	115 ± 3  ([3+2] cycloaddition)

---

C=P.COc1ccc(CS)cc1
CO[C@@]12C=C[C@@](CS)(C=C1)PC2	78 ± 4	-21 ± 4  ([4+2] cycloaddition)
COC1=C[C@H]2PC[C@@H]1C=C2CS	86 ± 4	-43 ± 4  ([4+2] cycloaddition)
COC1=CC(CP)/C(=C\S)C=C1	131 ± 4	2 ± 4  (addition)
C=P[C@H]1C=C(OC)C=C[C@@H]1CS	190 ± 4	22 ± 4  (addition)
C=P[C@@]1(CS)C=C[C@H](OC)C=C1	190 ± 4	48 ± 4  (addition)

---

Br.[N-]=[N+]=NCBr
BrCNBr.N#N	117 ± 2	-198 ± 2
[NH-]/[N+](Br)=N/CBr	147 ± 2	114 ± 3  (addition)

---

CCOC(CC=O)NCl
C=CO.CCO/C=N\Cl	192 ± 3	87 ± 3
CCO.O=CC/C=N\Cl	220 ± 3	53 ± 3  (loss of ethanol)
CCO[C@H]1C[C@@H](O)N1Cl	222 ± 3	26 ± 3
CCOC(Cl)NCC=O	239 ± 3	-85 ± 3
CCOC(=N)CC=O.Cl	259 ± 9	-97 ± 3  (loss of hydrogen chloride)
CCOC(/C=C\O)NCl	300 ± 3	32 ± 3  ([1,3] hydrogen shift)

---

C=C=C(CO)C(N)=O
C=C=C(CO)C(=N)O	198 ± 2	62 ± 2  ([1,3] hydrogen shift)
C=O.CC#CC(N)=O	203 ± 2	103 ± 2  (loss of formaldehyde)
C=C=C=C(N)O.C=O	219 ± 2	226 ± 2  (loss of formaldehyde)
C=C=C1COC1(N)O	228 ± 2	133 ± 2
CC#CCO.N=C=O	243 ± 2	86 ± 2  (loss of isocyanic acid)
C#C/C(CO)=C(\[NH3+])[O-]	285 ± 2	167 ± 2  ([1,5] hydrogen shift)
C=C=CCO.N=C=O	338 ± 2	92 ± 2  (loss of isocyanic acid)

---

CC1N=COC=C1O
C#N.C/C=C(\O)C=O	184 ± 2	29 ± 2  (retro-[4+2] cycloaddition)
C#N.C/C=C(/O)C=O	200 ± 2	45 ± 3  (retro-[4+2] cycloaddition)
CC1N=COCC1=O	256 ± 2	-31 ± 2  ([1,3] hydrogen shift)
CC1=N[C@H]2O[C@H]2[C@H]1O	315 ± 2	51 ± 2
CC1N[C]OC=C1O	325 ± 2	126 ± 2  ([1,2] hydrogen shift)
C#CO.C/C=N\C=O	334 ± 2	222 ± 2  (retro-[4+2] cycloaddition)
C[C@H]1N[C@H]2O[C@H]2C1=O	399 ± 2	29 ± 2

---

C1=CCC=C1.[N-]=[N+]=NCC1CO1
C1=C[C@H]2[C@@H](C1)N=NN2C[C@@H]1CO1	89 ± 4	-102 ± 4  ([3+2] cycloaddition)
C1=C[C@H]2[C@@H](C1)N=NN2C[C@H]1CO1	90 ± 4	-107 ± 4  ([3+2] cycloaddition)

---

[N-]=[N+]=NCCF
N#N.N=CCF	175 ± 9	-211 ± 2  (loss of nitrogen)
C=CF.[N-]=[N+]=N	210 ± 2	76 ± 2
N=N/N=C/CF	259 ± 2	57 ± 2  ([1,4] hydrogen shift)
N=N/N=C\CF	276 ± 2	61 ± 2  ([1,4] hydrogen shift)
C=CN=[N+]=[N-].F	283 ± 2	39 ± 2  (loss of hydrogen fluoride)

---

O=[O+][O-].SCc1ccc(Cl)cc1
SCC1=CC=C(Cl)[C@H]2OOO[C@@H]12	61 ± 4	-95 ± 4  (cycloaddition)
SCC1=C[C@H]2OOO[C@@]2(Cl)C=C1	63 ± 4	-109 ± 4  (cycloaddition)
[O-]OO.[SH+]=Cc1ccc(Cl)cc1	67 ± 9	6 ± 9  (hydrogen transfer between molecules)